Retro-[2+1] cycloaddition: 6 computed examples (electronic energies, gas phase; products apart; machine-learned potential)

(barrier, reaction energy; kcal/mol)
O=C1O/C1=N/S>>O=C=O.[C-]#[N+]S  5 ± 1  -35 ± 1
O=C=NN1CC1=O>>C=NN=C=O.[C-]#[O+]  20 ± 1  -26 ± 1
C[C@@]1(N)C(=O)[C@H]1O>>C/C(N)=C\O.[C-]#[O+]  34 ± 2  -26 ± 1
N=C1SC1F>>FC=S.[C-]#[NH+]  35 ± 1  +16 ± 1
CC(=O)C1(Cl)CC1=N>>C=C(Cl)C(C)=O.[C-]#[NH+]  45 ± 1  +5 ± 1
C[C@@]12C[C@@]1(CF)C2=O>>CC1=C(CF)C1.[C-]#[O+]  46 ± 1  +12 ± 1